[1,2] hydrogen shift: 12 computed examples (electronic energies, gas phase; closed-shell steps only; machine-learned potential)

(barrier, reaction energy; kJ/mol)
C1=CNCN=1 | [c-]1c[nH]c[nH+]1 | 124 ± 1 | -147 ± 1
O=C1C=C(CS)[C]N1 | O=C1C=C(CS)C=N1 | 208 ± 2 | -120 ± 2
C=C=C(SC)/C(C=O)=N\O | C=C=C(SC)/C(C=O)=[NH+]\[O-] | 235 ± 3 | 18 ± 3
C1=CNCN=1 | [C]1C=NCN1 | 262 ± 1 | -119 ± 1
CO/C(F)=C/SN=N | COC(F)[C]SN=N | 269 ± 2 | 184 ± 2
C=NC/C=C(\C)CC | C=[NH+][CH-]/C=C(\C)CC | 278 ± 2 | 90 ± 2
CCC(C)CC#COC | CCC(C)/C=C\[C]OC | 289 ± 2 | 69 ± 2
C=C1C=NOC1OC | C=C1[C]NOC1OC | 306 ± 2 | 144 ± 2
COC[C@@H]1N=C[C@H](C)O1 | COCC1=[NH+][CH-]C(C)O1 | 307 ± 3 | 171 ± 3
C[Si](C)(C)CC(=O)SCC=O | C[Si](C)(C)CC(=O)[SH+]/C=C/[O-] | 343 ± 3 | 203 ± 3
CC1(C)CN2COC(C)(C2)O1 | CC1(C)C[NH+]2[CH-]C(C)(OC2)O1 | 351 ± 3 | 245 ± 3
C=CC(C)(CF)N(O)CCl | C=CC(C)(CF)[NH+]([O-])CCl | 419 ± 9 | 88 ± 3